Calculated relative energies of isomers, eV (electronic energies, gas phase; best shapes found; from a machine-learned potential)

CSC(=S)C(Cl)N(C)N  0.00
CS[C@H]1S[C@]1(Cl)N(C)N  0.40 ± 0.03
CS/C(S)=C(\Cl)N(C)N  0.45 ± 0.03
CSC(Cl)(C=S)N(C)N  0.55 ± 0.03

C/C=C(\[Se]C)S(C)(=O)=O  0.00
C=CC([Se]C)S(C)(=O)=O  0.14 ± 0.03
C=CC([Se]C)=S(C)(=O)O  1.90 ± 0.03
C=CC([Se]C)S(=C)(=O)O  2.19 ± 0.03
C=CC1[Se]CS1(C)(=O)O  2.88 ± 0.03

C=CC([Se]C)[N+](=O)[O-]  0.00
C=CC(ON=O)[Se]C  0.03 ± 0.02
C[Se]/C=C/CON=O  0.06 ± 0.02
C=C/C([Se]C)=[N+](\[O-])O  0.44 ± 0.02

CC1=NSC(=O)C1  0.00
C=C1OSN=C1C  1.17 ± 0.09
CC1(N=S)CC1=O  3.01 ± 0.09

CS/C(F)=C\OC=O  0.00
COC1OC=C(F)S1  0.67 ± 0.03
CO/C(F)=C\OC=S  0.94 ± 0.03
CO[C@H]1O[C@@H]1C(F)=S  1.09 ± 0.03
CO[C@H]1O[C][C@@H](F)S1  2.38 ± 0.03

OC1CCC=N1  0.00
C=CN1CC1O  1.57 ± 0.02
C=CN(O)C=C  2.51 ± 0.02
C=CN1OC1C  2.67 ± 0.02
ON1[C@H]2CC[C@H]21  3.05 ± 0.02